Calculated reactions, lowest barriers found (electronic energies, gas phase; products apart; closed-shell steps only; machine-learned potential)

Start: CC1(N)CC=NO1

| product | barrier (kJ/mol) | reaction energy (kJ/mol) | kind |
|---|---|---|---|
| CC(=N)C/C=N\O | 199 ± 2 | 50 ± 2 |  |
| CC(=N)CCN=O | 228 ± 2 | 110 ± 2 |  |
| Cc1ccno1.N | 246 ± 2 | 1 ± 2 | loss of ammonia |
| C=C(N)CCN=O | 306 ± 2 | 131 ± 2 |  |
| CC1(N)C[C]NO1 | 308 ± 2 | 147 ± 2 | [1,2] hydrogen shift |

Start: CC1CCC=C1C=N

| product | barrier (kJ/mol) | reaction energy (kJ/mol) | kind |
|---|---|---|---|
| C[C@@H]1CC[C@@H]2NC=C12 | 227 ± 2 | 136 ± 2 | ring closure (ring of 4) |
| C#N.CC1C=CCC1 | 447 ± 9 | 63 ± 2 | loss of hydrogen cyanide |

Start: CC(=S)[C@@]1(C)C[C@]1(F)Br

| product | barrier (kJ/mol) | reaction energy (kJ/mol) | kind |
|---|---|---|---|
| CC(=S)/C(C)=C(\F)CBr | 171 ± 9 | -53 ± 3 |  |
| C=C(F)C(C)(Br)C(C)=S | 195 ± 9 | -40 ± 3 |  |
| C/C(S)=C(C)/C=C(\F)Br | 230 ± 3 | -18 ± 3 |  |
| CC(=S)/C(C)=C(/Br)CF | 271 ± 9 | -29 ± 3 |  |
| CC(=S)C1(C)C=C1Br.F | 335 ± 3 | 134 ± 3 | loss of hydrogen fluoride |

Start: COCC#CN

| product | barrier (kJ/mol) | reaction energy (kJ/mol) | kind |
|---|---|---|---|
| C=C=CN.C=O | 207 ± 2 | 30 ± 2 | loss of formaldehyde |
| C=C=C=N.CO | 252 ± 2 | 74 ± 2 | loss of methanol |
| C=C=C(N)OC | 259 ± 2 | -30 ± 2 | [1,3] shift of a group |
| COCC=C=N | 315 ± 2 | -53 ± 2 |  |
| COC=C=CN | 320 ± 2 | -26 ± 2 | [1,3] hydrogen shift |

Start: C/C=C(/O)N=C=CCCl

| product | barrier (kJ/mol) | reaction energy (kJ/mol) | kind |
|---|---|---|---|
| C=C/C(O)=N\C=C\CCl | 111 ± 3 | -69 ± 3 | [1,5] hydrogen shift |
| CC=C=O.N#CCCCl | 137 ± 3 | -38 ± 3 |  |
| CC=C=O.N=C=CCCl | 215 ± 3 | 70 ± 3 |  |
| CC/C(O)=N\C#CCCl | 222 ± 3 | -11 ± 3 | [1,5] hydrogen shift |
| C=CC1(O)N=C1CCCl | 259 ± 3 | 34 ± 3 |  |

Start: CC(C)C(=O)OC#N

| product | barrier (kJ/mol) | reaction energy (kJ/mol) | kind |
|---|---|---|---|
| CC(C)C(=O)N=C=O | 139 ± 2 | -95 ± 2 | [1,3] shift of a group |
| CC1CC(=N)OC1=O | 349 ± 2 | -96 ± 2 |  |
| C#N.C=CC.O=C=O | 386 ± 2 | 4 ± 2 |  |